Calculated reaction path (electronic energies, gas phase; ±0.4 kcal/mol)

C=C(OC(C)=O)C1CC1 → C=C=O.CC(=O)C1CC1 (loss of ketene)

Reactant (Å):
C -0.448 2.335 0.441
C -1.380 1.843 -0.626
C -0.627 0.853 0.210
C 0.500 0.080 -0.348
C 0.797 -0.105 -1.630
O 1.368 -0.397 0.635
C 1.227 -1.660 1.130
C 0.157 -2.527 0.525
O 1.964 -2.016 2.003
H 0.490 2.763 0.122
H -0.870 2.755 1.340
H -2.442 1.926 -0.454
H -1.075 1.975 -1.652
H -1.189 0.333 0.975
H 0.154 0.284 -2.402
H 1.692 -0.636 -1.914
H 0.419 -2.781 -0.500
H -0.804 -2.016 0.496
H 0.085 -3.430 1.121

Transition state (Å), 56.7 kcal/mol above it:
C -0.366 2.575 0.283
C -1.595 1.799 -0.055
C -0.480 1.120 0.698
C 0.445 0.147 0.067
C 0.353 -0.247 -1.283
O 1.246 -0.455 0.849
C 0.919 -2.382 1.048
C 0.721 -2.753 -0.273
O 0.919 -2.528 2.193
H 0.325 2.792 -0.517
H -0.415 3.312 1.070
H -2.496 2.004 0.503
H -1.752 1.532 -1.087
H -0.629 0.942 1.752
H -0.405 0.196 -1.913
H 1.288 -0.477 -1.780
H 1.633 -2.751 -0.855
H 0.186 -1.594 -0.877
H 0.124 -3.653 -0.350

Product (Å), at 12.5 kcal/mol:
C -0.350 2.443 0.277
C -1.356 1.347 0.308
C 0.076 1.049 0.693
C 0.928 0.222 -0.190
C 0.660 0.206 -1.675
O 1.806 -0.476 0.284
C -0.356 -2.552 1.113
C 0.386 -3.293 0.325
O -1.022 -1.892 1.802
H -0.015 2.806 -0.682
H -0.371 3.183 1.060
H -2.077 1.327 1.108
H -1.708 0.957 -0.635
H 0.282 0.894 1.741
H 0.323 1.166 -2.060
H 1.560 -0.110 -2.193
H 1.341 -2.902 0.018
H -0.124 -0.528 -1.870
H 0.038 -4.272 0.046

Bond lengths, start to saddle to product (Å; atoms in order): O6–C7 1.36, 1.96, 3.11; C8–H18 1.09, 1.41, 3.57; C5–H18 3.28, 1.42, 1.09


CC1(C)C(=O)N=NCC1F → CC1(C)C(=O)CC1F.N#N (loss of nitrogen)

Reactant (Å):
C 0.916 -0.297 -1.728
C 0.049 -0.209 -0.483
C -1.359 0.284 -0.839
C -0.041 -1.547 0.210
O 0.348 -2.590 -0.236
N -0.700 -1.588 1.525
N -0.726 -0.583 2.255
C -0.112 0.697 1.845
C 0.670 0.714 0.557
F 1.961 0.265 0.830
H 1.911 -0.656 -1.487
H 0.471 -0.980 -2.447
H 0.997 0.691 -2.185
H -2.041 0.268 0.008
H -1.304 1.304 -1.222
H -1.778 -0.348 -1.620
H -0.947 1.399 1.805
H 0.521 1.006 2.674
H 0.762 1.730 0.165

Transition state (Å), 42.5 kcal/mol above it:
C 0.984 -0.271 -1.665
C 0.006 -0.184 -0.489
C -1.352 0.324 -0.974
C -0.149 -1.606 0.004
O -0.678 -2.521 -0.512
N 0.197 -1.905 2.060
N 0.028 -1.008 2.729
C -0.210 0.937 1.792
C 0.589 0.777 0.560
F 1.868 0.337 0.920
H 1.946 -0.666 -1.350
H 0.575 -0.906 -2.448
H 1.137 0.733 -2.062
H -2.099 0.340 -0.184
H -1.241 1.336 -1.367
H -1.714 -0.322 -1.771
H -1.286 0.958 1.730
H 0.248 1.474 2.608
H 0.752 1.732 0.042

Product (Å), at -39.3 kcal/mol:
C 0.951 -0.015 -2.165
C -0.104 0.441 -1.178
C -1.325 1.033 -1.872
C -0.542 -0.597 -0.135
O -0.933 -1.725 -0.215
N 0.979 -4.860 6.789
N 0.703 -3.938 7.316
C -0.262 0.353 1.031
C 0.369 1.321 0.013
F 1.745 1.347 0.138
H 1.847 -0.363 -1.658
H 0.551 -0.830 -2.766
H 1.228 0.803 -2.830
H -2.089 1.342 -1.158
H -1.033 1.905 -2.459
H -1.767 0.294 -2.539
H -1.165 0.722 1.513
H 0.427 -0.026 1.784
H 0.018 2.351 0.017

Changing bonds at start, saddle and product (Å; atoms numbered as listed): C4–N6 1.47, 2.11, 8.27; N7–C8 1.48, 2.17, 7.67; C4–C8 2.78, 3.11, 1.53


C/C=C(\O)C(C)(O)O → C/C=C(\O)C(C)=O.O (loss of water)

Reactant (Å):
C 0.499 -1.313 -2.357
C 0.036 -0.342 -1.319
C 0.282 -0.472 -0.017
O 0.954 -1.562 0.479
C -0.214 0.445 1.077
C -0.748 1.780 0.620
O -1.248 -0.175 1.809
O 0.919 0.613 1.926
H -0.338 -1.889 -2.754
H 0.959 -0.790 -3.195
H 1.221 -2.009 -1.940
H -0.551 0.507 -1.635
H 1.412 -1.253 1.272
H -1.616 1.644 -0.019
H -1.059 2.344 1.498
H 0.023 2.332 0.092
H -1.021 -1.105 1.902
H 0.592 0.973 2.754

Transition state (Å), 40.3 kcal/mol above it:
C 0.330 -1.494 -2.267
C -0.058 -0.449 -1.274
C 0.421 -0.391 -0.028
O 1.293 -1.311 0.463
C 0.072 0.656 0.988
C -0.558 1.935 0.534
O -1.117 -0.040 2.003
O 0.932 0.716 2.003
H -0.528 -2.107 -2.544
H 0.704 -1.036 -3.183
H 1.101 -2.145 -1.863
H -0.769 0.307 -1.572
H 1.644 -0.893 1.270
H -1.417 1.767 -0.109
H -0.862 2.499 1.410
H 0.195 2.505 -0.009
H -1.175 -0.983 1.805
H -0.103 0.188 2.563

Product (Å), at -4.9 kcal/mol:
C 1.951 -0.052 -2.549
C 0.890 0.226 -1.538
C 0.807 -0.381 -0.346
O 1.700 -1.318 0.051
C -0.254 -0.098 0.646
C -1.326 0.911 0.362
O -2.559 -0.215 3.262
O -0.209 -0.721 1.701
H 1.513 -0.473 -3.455
H 2.458 0.868 -2.836
H 2.686 -0.753 -2.162
H 0.134 0.960 -1.774
H 1.413 -1.585 0.938
H -2.040 0.922 1.180
H -0.883 1.899 0.252
H -1.837 0.670 -0.568
H -2.637 -0.640 4.116
H -1.703 -0.496 2.914

Changing bonds at start, saddle and product (Å; atoms numbered as listed): C5–O7 1.41, 1.71, 3.49; O8–H18 0.96, 1.29, 1.94; O7–H18 2.37, 1.18, 0.97